Computed reactions, easiest found (electronic energies, gas phase; relative to separate molecules; products apart, ions in contact; closed-shell steps only; from a machine-learned potential)

# C/C=N/C1(O)OCCCO1
* C/C=N/C(=O)OCCCO, Ea = 39.6 ± 0.7 kcal/mol; ΔE -5.2 ± 0.7 kcal/mol
* CC=N.O=C1OCCCO1, Ea = 44.4 ± 0.7 kcal/mol; ΔE 4.7 ± 0.7 kcal/mol
* CC(O)N=C1OCCCO1, Ea = 63.9 ± 0.7 kcal/mol; ΔE 4.7 ± 0.7 kcal/mol  ([1,3] shift of a group)
* C=CNC1(O)OCCCO1, Ea = 70.7 ± 0.7 kcal/mol; ΔE 2.8 ± 0.7 kcal/mol  ([1,3] hydrogen shift)
* CC/N=C(/O)OCCC=O, Ea = 73.1 ± 0.7 kcal/mol; ΔE 3.2 ± 0.7 kcal/mol

---

# CC[C@H]1C[C@]1(C)NO
* CCC(O)CC(C)=N, Ea = 52.6 ± 2.1 kcal/mol; ΔE -51.0 ± 0.6 kcal/mol
* CCC(CO)C(C)=N, Ea = 60.6 ± 2.1 kcal/mol; ΔE -44.7 ± 0.6 kcal/mol
* CCC(C)/C(C)=N/O, Ea = 61.0 ± 2.1 kcal/mol; ΔE -22.0 ± 0.6 kcal/mol
* CC[C@H]1C[C@]1(C)[NH2+][O-], Ea = 77.1 ± 0.6 kcal/mol; ΔE 19.9 ± 0.6 kcal/mol
* C/C=C/C(C)(C)NO, Ea = 79.8 ± 2.1 kcal/mol; ΔE -7.5 ± 0.6 kcal/mol

---

# C[C@H](N)C(=C=O)C[C@H](N)S
* C[C@H](N)C(=C=O)C[C@H]([NH3+])[S-], Ea = 31.2 ± 0.7 kcal/mol; ΔE 15.2 ± 0.7 kcal/mol  ([1,3] hydrogen shift)
* C[C@H](N)C1=C(O)N[C@H](S)C1, Ea = 35.9 ± 0.7 kcal/mol; ΔE -16.1 ± 0.7 kcal/mol
* C[C@H](N)[C@]1(C=O)C[C@]1(N)S, Ea = 45.1 ± 0.7 kcal/mol; ΔE 6.6 ± 0.7 kcal/mol
* CC(N)C(=C=O)CC=N.S, Ea = 45.9 ± 0.7 kcal/mol; ΔE 16.9 ± 0.7 kcal/mol  (loss of hydrogen sulfide)
* CC=N.NC(S)CC#CO, Ea = 48.2 ± 0.7 kcal/mol; ΔE 48.7 ± 0.7 kcal/mol
* C[C@@H]1NC(=O)[C@@H]1C[C@H](N)S, Ea = 65.7 ± 0.7 kcal/mol; ΔE -17.9 ± 0.7 kcal/mol

---

# CC/C=C/N.CN(O)Br
* CCCC=[NH2+].CN=O.[Br-], Ea = 9.3 ± 0.6 kcal/mol; ΔE -16.1 ± 0.6 kcal/mol  (loss of bromide)